Isomers by computed energy, kcal/mol (gas phase, electronic energies; best shapes found; ±0.6 kcal/mol)

S[C@@H]1OCCC[C@@H]1Br  0
S[C@@H](Br)[C@H]1CCCO1  3
OCCC/C=C(\S)Br  14

---

CC(C)[C@@H]1C[C@H](C)CP1  0
CC(C)[C@@H]1C[C@@H](C)CP1  1
CC(C)C[C@@H]1PC[C@H]1C  15
CC(C)/C=C/C(C)CP  21

---

C=C(C=C=CC)B(O)O  0
CC#C/C=C(\C)B(O)O  1
CC#C/C=C\CB(O)O  1

---

CC(C)CCC(S)C(N)=O  0
CC(C)CCC(S)C(=N)O  14
CC(C)CC/C(S)=C(/N)O  20
CC(C)CC/C(S)=C(/[NH3+])[O-]  39
CC(C)CC/C([SH2+])=C(/[NH-])O  67